Computed activation energies (gas phase, no zero-point energy; relative to separate molecules; closed-shell steps only; machine-learned potential)

CCC(=O)[CH2:1][CH2:2][Br:3] → CCC(=O)[CH:1]=[CH2:2].[BrH:3] (loss of hydrogen bromide): broken C1–H4, C2–Br3; formed Br3–H4; Ea = 58 ± 1 kcal/mol

CCC(=[O:1])[CH2:2]CBr → CC/C([OH:1])=[CH:2]/CBr ([1,3] hydrogen shift): broken C2–H3; formed O1–H3; Ea = 67 ± 1 kcal/mol

CCC(=O)[CH2:1][CH2:2][Br:3] → CCC(=O)[CH:1]([CH3:2])[Br:3] (rearrangement): broken C1–H4, C2–Br3; formed C1–Br3, C2–H4; Ea = 72 ± 1 kcal/mol

C[CH2:1]C(CCBr)=[O:2] → C/[CH:1]=C(/CCBr)[OH:2] ([1,3] hydrogen shift): broken C1–H3; formed O2–H3; Ea = 75 ± 1 kcal/mol

C[CH2:1][C:2](=O)[CH2:3]CBr → BrC[CH3:3].C[CH:1]=[C:2]=O (fragmentation): broken C1–H4, C2–C3; formed C3–H4; Ea = 87 ± 1 kcal/mol

O=[C:3](CCBr)[CH2:2][CH3:1] → O=[CH:3]CCBr.[CH2:1]=[CH2:2] (loss of ethylene): broken C1–H4, C2–C3; formed C3–H4; Ea = 88 ± 1 kcal/mol

C[C:1](N)([OH:2])[O:3]/C(F)=C\C=[NH:4] → C[C:1](N)=[O:2].FC(/C=C\[NH2:4])=[O:3] (fragmentation): broken C1–O3, O2–H5; formed N4–H5; Ea = 8 ± 1 kcal/mol

C[C:1](N)([OH:2])[O:3]/C(F)=C\C=N → C[C:1](N)=[O:2].N=C/C=C(/F)[OH:3] (fragmentation): broken C1–O3, O2–H4; formed O3–H4; Ea = 14 ± 1 kcal/mol

C[C:1](O)([NH2:2])[O:3]/C(F)=[CH:4]\C=N → C[C:1](O)=[NH:2].N=C[CH2:4]C(F)=[O:3] (fragmentation): broken C1–O3, N2–H5; formed C4–H5; Ea = 17 ± 1 kcal/mol

COC(C)(C)O[CH2:1][CH:2](CF)[Cl:3] → COC(C)(C)O/[CH:1]=[CH:2]\CF.[ClH:3] (loss of hydrogen chloride): broken C1–H4, C2–Cl3; formed Cl3–H4; Ea = 68 ± 1 kcal/mol

COC(C)(C)OC[CH:1]([Cl:2])[CH2:3]F → COC(C)(C)OC/[CH:1]=[CH:3]/F.[ClH:2] (loss of hydrogen chloride): broken C1–Cl2, C3–H4; formed Cl2–H4; Ea = 71 ± 1 kcal/mol

C[C:2](N)(C=[CH2:1])[S:3][C:4](=O)[Br:5] → C/[C:2](N)=C\[CH2:1][Br:5].O=[C:4]=[S:3] (fragmentation): broken C2–S3, C4–Br5; formed C1–Br5; Ea = 19 ± 1 kcal/mol

C=C[C:1](C)(N)[S:2]C(=O)Br → C=C[C:1](C)=[NH2+].[O-]C(Br)=[S:2] (dissociation): broken C1–S2; Ea = 22 ± 1 kcal/mol

C[C:2](N)(C=[CH2:1])[S:3]C(Br)=[O:4] → C/[C:2](N)=C\[CH2:1][O:4]C(Br)=[S:3] ([3,3] sigmatropic shift): broken C2–S3; formed C1–O4; Ea = 26 ± 1 kcal/mol

C=CC(C)(S[C:2](=O)[Br:3])[NH2:1] → C=CC1(C)S[C:2](=O)[NH:1]1.[BrH:3] (loss of hydrogen bromide): broken N1–H4, C2–Br3; formed N1–C2, Br3–H4; Ea = 27 ± 1 kcal/mol

C=C[C:1](N)([CH3:2])[S:3]C(Br)=[O:4] → BrC(=[S:3])[OH:4].C=C[C:1](N)=[CH2:2] (fragmentation): broken C1–S3, C2–H5; formed O4–H5; Ea = 32 ± 1 kcal/mol

C[C@@H]1CNC[C@H:1](C)[NH:3][O:2]1 → CC(CNC[C:1](C)=[NH:3])[OH:2] (rearrangement): broken C1–H4, O2–N3; formed O2–H4; Ea = 72 ± 1 kcal/mol

C[C@H]1CN[CH2:1][C@@H:2](C)[O:3]N1 → CC(CN/[CH:1]=[CH:2]/C)N[OH:3] (rearrangement): broken C1–H4, C2–O3; formed O3–H4; Ea = 79 ± 1 kcal/mol

C[C@@H]1CNC[C@H:2]([CH3:1])[NH:4][O:3]1 → C[C@@H]1CNC[C@H:2]([NH:4][CH3:1])[O:3]1 (rearrangement): broken C1–C2, O3–N4; formed C1–N4, C2–O3; Ea = 86 ± 1 kcal/mol

C[C@@H]1CNC[C@H:2]([CH3:1])[NH:3]O1 → CC1CNC[CH:2]=[N:3]O1.[CH4:1] (loss of methane): broken C1–C2, N3–H4; formed C1–H4; Ea = 89 ± 2 kcal/mol

C[C@@H]1CN[CH2:1][C@H](C)[NH:2]O1 → C[C@@H]1CN[CH-:1][C@H](C)[NH2+:2]O1 (hydrogen shift): broken C1–H3; formed N2–H3; Ea = 93 ± 1 kcal/mol

C[C@@H]1C[NH:3][CH2:2][C@H:1](C)NO1 → CC(C[N:3]=[CH2:2])ON[CH2:1]C (rearrangement): broken C1–C2, N3–H4; formed C1–H4; Ea = 107 ± 1 kcal/mol

C/C=C/[C:1](CO)([OH:2])[Cl:3] → C/C=C/[C:1](CO)=[O:2].[ClH:3] (loss of hydrogen chloride): broken C1–Cl3, O2–H4; formed Cl3–H4; Ea = 21 ± 1 kcal/mol

C/[CH:1]=[CH:2]/[C:3](CO)([OH:4])[Cl:5] → C[CH2:1][CH:2]([C:3](CO)=[O:4])[Cl:5] (rearrangement): broken C3–Cl5, O4–H6; formed C1–H6, C2–Cl5; Ea = 66 ± 1 kcal/mol

C/[CH:1]=[CH:2]/C(O)(Cl)C[OH:3] → C[CH2:1][C@@H:2]1[C@](O)(Cl)C[O:3]1 (rearrangement): broken O3–H4; formed C1–H4, C2–O3; Ea = 77 ± 1 kcal/mol

C/C=C/[C:1](Cl)([OH:2])[CH2:3]O → C/C=C/[C:1](Cl)=[CH:3]/O.[OH2:2] (loss of water): broken C1–O2, C3–H4; formed O2–H4; Ea = 83 ± 1 kcal/mol

OC[C:2](Cl)(/C=C/[CH3:1])[OH:3] → OC/[C:2](Cl)=C\C=[CH2:1].[OH2:3] (loss of water): broken C1–H4, C2–O3; formed O3–H4; Ea = 94 ± 1 kcal/mol

C/C=C/[N:2]1C[CH2:3]1.OC[CH:1]1CCS1 → C/C=C/[N-:2]C[CH3:3].OC[C:1]1=[S+]CC1 (exchange): broken C1–H4, N2–C3; formed H4–C3; Ea = 48 ± 2 kcal/mol

C/[CH:2]=[CH:3]/N1CC1.C1CC(C[OH:1])S1 → C[CH2:2][C@H:3](N1CC1)[O:1]C[C@H]1CCS1 (addition): broken O1–H4; formed O1–C3, H4–C2; Ea = 54 ± 1 kcal/mol

C/[CH:2]=[CH:3]/N1CC1.C1CC(C[OH:1])S1 → C[CH2:2][C@@H:3](N1CC1)[O:1]C[C@H]1CCS1 (addition): broken O1–H4; formed O1–C3, H4–C2; Ea = 57 ± 1 kcal/mol

O=C(c1[nH]cn[n:2]1)[CH3:1] → [O-]C(c1[nH+]cn[nH:2]1)=[CH2:1] ([1,4] hydrogen shift): broken C1–H3; formed N2–H3; Ea = 56 ± 1 kcal/mol

CC(=O)c1nn[cH:1][nH:2]1 → CC(=O)C1=[N:2][CH2:1]N=N1 ([1,5] hydrogen shift): broken N2–H3; formed C1–H3; Ea = 61 ± 1 kcal/mol

CC(=O)[c:1]1nnc[nH:2]1 → CC(=O)[CH:1]1N=NC=[N:2]1 ([1,5] hydrogen shift): broken N2–H3; formed C1–H3; Ea = 64 ± 1 kcal/mol

c1nnc(C([CH3:1])=[O:2])[nH]1 → c1nnc(C(=[CH2:1])[OH:2])[nH]1 ([1,3] hydrogen shift): broken C1–H3; formed O2–H3; Ea = 71 ± 1 kcal/mol

C[C@@H]1N[C@@H:1]([OH:2])[C@@H:3](C)C(=[O:4])S1 → CC(N[CH:1]=[O:2])S/C(=[CH:3]/C)[OH:4] (rearrangement): broken C1–C3, O2–H5; formed O4–H5; Ea = 38 ± 1 kcal/mol

C[C@H]1C(=O)[S:3][C@H:1](C)[NH:2][C@H]1O → C[C@@H](C(=O)[SH:3])[C@H](O)/[N:2]=[CH:1]\C (rearrangement): broken C1–S3, N2–H4; formed S3–H4; Ea = 42 ± 1 kcal/mol

C[C@H]1SC(=O)[C@H](C)[C@H:2]([OH:3])[NH:1]1 → C[C@H]1SC(=O)[C@H](C)[CH:2]=[N:1]1.[OH2:3] (loss of water): broken N1–H4, C2–O3; formed O3–H4; Ea = 54 ± 1 kcal/mol

C[C@@H]1N[C@@H](O)[C@@H:1](C)[C:2](=O)[S:3]1 → C[C@H](N[C@@H](O)[C:1](C)=[C:2]=O)[SH:3] (rearrangement): broken C1–H4, C2–S3; formed S3–H4; Ea = 65 ± 1 kcal/mol

C[C@@H]1[C@H](O)N[C@@H:1](C)[S:3][C:2]1=O → C[C@H]([C@H](O)N[C:1](C)=[S:3])[CH:2]=O (rearrangement): broken C1–H4, C2–S3; formed C2–H4; Ea = 67 ± 1 kcal/mol

COC[NH+:2]1[CH2:1][CH:3]1[Si:4](C)(C)C → COC/[NH+:2]=[CH:3]\[CH2:1][Si:4](C)(C)C (rearrangement): broken C1–N2, C3–Si4; formed C1–Si4; Ea = 44 ± 1 kcal/mol

COC[NH+]1C[CH:1]1[Si:2](C)(C)[CH3:3] → COC[NH+]1C[C:1]1=[Si:2](C)C.[CH4:3] (loss of methane): broken C1–H4, Si2–C3; formed C3–H4; Ea = 86 ± 1 kcal/mol

C[Si](C)(C)[CH:2]1C[NH+:1]1[CH2:3][O:4][CH3:5] → C[Si](C)(C)[CH2:2]C[NH+:1]([CH:3]=[O:4])[CH3:5] (rearrangement): broken N1–C2, C3–H6, O4–C5; formed N1–C5, C2–H6; Ea = 105 ± 1 kcal/mol

S[C:2](CCN[OH:1])=[S:3] → S[C:2]1([SH:3])CCN[O:1]1 (rearrangement): broken O1–H4; formed O1–C2, S3–H4; Ea = 32 ± 1 kcal/mol

O[NH:1][CH2:2][CH2:3]C(S)=[S:4] → O[N:1]=[CH2:2].SC(=[CH2:3])[SH:4] (fragmentation): broken N1–H5, C2–C3; formed S4–H5; Ea = 38 ± 1 kcal/mol

ONC[CH2:1]C(S)=[S:2] → ONC[CH:1]=C(S)[SH:2] ([1,3] hydrogen shift): broken C1–H3; formed S2–H3; Ea = 62 ± 1 kcal/mol

S=C(S)C[CH2:3][NH:2][OH:1] → S=C(S)C[CH:3]=[NH:2].[OH2:1] (loss of water): broken O1–N2, C3–H4; formed O1–H4; Ea = 64 ± 1 kcal/mol

C/C(=[NH+]/c1ccco1)[O:1][CH2:2][O:3][CH3:4] → C/C(=[NH+]/c1ccco1)[O:1][CH3:4].[CH2:2]=[O:3] (loss of formaldehyde): broken O1–C2, O3–C4; formed O1–C4; Ea = 67 ± 1 kcal/mol